Computed reactions and their energies (gas phase, electronic energies; products apart; from a machine-learned potential)

From C[C@@H]1ON[C@@]1(N)C(=O)Cl

| product | reaction energy (kcal/mol) |
|---|---|
| CC1ONC1=N.Cl.[C-]#[O+] | +17.6 ± 0.6 |
| CC1ON=C1C(=O)Cl.N | +7.5 ± 0.6 |

From CC/C(=C/C=O)C(C)CS

| product | reaction energy (kcal/mol) |
|---|---|
| C/C=C(\CC)CC=O.C=S | +29.4 ± 0.7 |
| CC[C@@]1(CC=O)SC[C@H]1C | -1.3 ± 0.7 |
| CC[C@@H]1[C@@H](C)CS[C@@H]1C=O | -16.5 ± 0.7 |
| CC[C@@]1(/C=C\O)C[C@@H]1CS | +14.1 ± 0.7 |
| C=C(CC)C(C)CSC=O | -3.3 ± 0.7 |
| CC[C@@H]1C=CO[C@]1(C)CS | -0.8 ± 0.7 |
| C/C=C(/C=C=O)CC.CS | +22.2 ± 0.7 |
| C=S.CCC(=CC=O)CC | +26.7 ± 0.7 |
| C.CC/C(C=C=O)=C/CS | +18.2 ± 0.7 |

From NC(=S)/C=C/N(P)S

| product | reaction energy (kcal/mol) |
|---|---|
| N=C(S)/C=C/N(P)S | +11.8 ± 0.6 |
| NC(=S)C/C=[N+](/[PH-])S | +23.7 ± 0.6 |
| N/C([S-])=C\C[N+](P)=S | +30.9 ± 2.1 |
| N=C1CC(N(P)S)S1 | +10.4 ± 0.6 |
| N=C1SC1CN(P)S | +22.9 ± 0.6 |